Retro-[2+2] cycloaddition: 6 computed examples (electronic energies, gas phase; products apart; closed-shell steps only)

barrier, reaction energy in kJ/mol
F/N=C/C1(S)CCO1>>C=C(S)/C=N/F.C=O  200 ± 9  53 ± 2
CC[C@H]1C(=O)C[C@@]1(Cl)CC=O>>C=C=O.CC/C=C(/Cl)CC=O  207 ± 3  107 ± 3
CC(N)C1NCN1>>C=N.CC(N)C=N  213 ± 2  32 ± 2
CC(=O)C1(C)NCC1=O>>C=C=O.CC(=N)C(C)=O  235 ± 3  57 ± 3
CCC1(CCl)COC1>>C=C(CC)CCl.C=O  288 ± 9  41 ± 2
FC1(CCl)CCO1>>C=C(F)CCl.C=O  294 ± 2  92 ± 2